Calculated reactions (gas phase, no zero-point energy; relative to separate molecules; closed-shell steps only)

COCC1=COC=C(N)N1

| product | barrier (kcal/mol) | kind |
|---|---|---|
| COCC1=COC=C([NH-])[NH2+]1 | 56 ± 1 | [1,3] hydrogen shift |
| COCC1=COCC(=N)N1 | 58 ± 1 | [1,3] hydrogen shift |
| COCC1=COC=C([NH3+])[N-]1 | 60 ± 1 | [1,3] hydrogen shift |
| C#CCOC.N=C(N)C=O | 75 ± 1 | retro-[4+2] cycloaddition |
| COC[C@@H]1N=C(N)[C@@H]2O[C@H]12 | 78 ± 1 |  |
| COCC1=COCC(N)=N1 | 87 ± 1 | [1,3] hydrogen shift |

---

C=C(C)C/C=C(\C#N)SN

| product | barrier (kcal/mol) | kind |
|---|---|---|
| C=C(C)/C=C/C(=C=N)SN | 61 ± 1 | [1,5] hydrogen shift |
| C[C@@]12CN=C=C(SN)[C@@H]1C2 | 61 ± 1 |  |
| C=C1CCC(C#N)(SN)C1 | 62 ± 2 |  |
| C=C(C)/C=C\C(=C=N)SN | 66 ± 1 | [1,5] hydrogen shift |

---

CC(Br)C1=CS1.OC1NC=C1Cl

| product | barrier (kcal/mol) | kind |
|---|---|---|
| CC(Br)C12[CH-][S+]1C1NC(O)C12Cl | 5 ± 1 | [2+2] cycloaddition |
| CC(Br)[C-]1C2[S+]1C1NC(O)C12Cl | 6 ± 1 | [2+2] cycloaddition |
| C[C@@H](Br)[C@@H]1S[C@H]1O[C@@H]1NC=C1Cl | 35 ± 1 | addition |

---

CC(=S)[C@@]12CO[C@@H]1C(F)=N2

| product | barrier (kcal/mol) | kind |
|---|---|---|
| CC(=S)C1=NC(F)=COC1 | 20 ± 2 | ring opening |
| C=C(S)[C@@]12CO[C@@H]1C(F)=N2 | 60 ± 1 | [1,3] hydrogen shift |

---

C=C(F)C(C)=O.CC(C)/N=C\S

| product | barrier (kcal/mol) | kind |
|---|---|---|
| CC(=O)C(C)(F)N(C=S)C(C)C | 35 ± 1 | addition |
| CC(=O)C(F)CN(C=S)C(C)C | 37 ± 1 | addition |

---

C[C@@]1(S)C[C@@](O)(F)N1

| product | barrier (kcal/mol) | kind |
|---|---|---|
| CC1(S)CC(=O)N1.F | 24 ± 1 | loss of hydrogen fluoride |
| CC(N)(S)CC(=O)F | 40 ± 1 |  |
| CC1(S)C=C(O)N1.F | 48 ± 1 | loss of hydrogen fluoride |
| CC1(S)CC(F)=N1.O | 64 ± 1 | loss of water |

---

C/C=C/C(=O)O.Cc1occc1Cl

| product | barrier (kcal/mol) | kind |
|---|---|---|
| C[C@@H]1C=C(O)O[C@@]2(Cl)C=CO[C@@]12C | 35 ± 1 | [4+2] cycloaddition |
| CC1=C(Cl)[C@@H]2[C@@H](OC(O)=C[C@@H]2C)O1 | 36 ± 1 | [4+2] cycloaddition |
| CC1=C(Cl)[C@@H]2[C@@H](OC(O)=C[C@H]2C)O1 | 38 ± 1 | [4+2] cycloaddition |
| C/C=C/C(=O)OC1CC(Cl)=C(C)O1 | 38 ± 1 | addition |
| C/C=C/C(=O)OC1COC(C)=C1Cl | 39 ± 1 | addition |

---

C#CCC(N)(C=O)NC

| product | barrier (kcal/mol) | kind |
|---|---|---|
| C/N=C(/N)C=O.C=C=C | 37 ± 1 |  |
| C#CC[C@@]1(NC)N[C@@H]1O | 57 ± 1 |  |
| C#CCC(=N)C=O.CN | 58 ± 1 | loss of methylamine |
| C=C1CC(C=O)(NC)N1 | 82 ± 1 |  |

---

C/C(O)=[O+]/Cc1ccco1

| product | barrier (kcal/mol) | kind |
|---|---|---|
| CC1=[O+]CC2(CC=CO2)O1 | 21 ± 1 |  |
| C=C(O)[OH+]Cc1ccco1 | 79 ± 1 | [1,3] hydrogen shift |

---

CNC(=C=NS)C(C)O

| product | barrier (kcal/mol) | kind |
|---|---|---|
| CN[C@@H](C#[N+][S-])[C@H](C)O | 37 ± 1 | [1,4] hydrogen shift |
| CN/C(=C/N=S)C(C)O | 40 ± 1 | [1,3] hydrogen shift |
| CC=O.CNC=C=NS | 88 ± 1 | loss of acetaldehyde |
| CCO.CN=C=C=NS | 121 ± 1 | loss of ethanol |

---

C=C(OC)OOC

| product | barrier (kcal/mol) | kind |
|---|---|---|
| C=O.COC(C)=O | 11 ± 1 | loss of formaldehyde |

---

NC1CCS/C1=C\O

| product | barrier (kcal/mol) | kind |
|---|---|---|
| NC1CC[SH+]/C1=C\[O-] | 43 ± 1 | [1,4] hydrogen shift |
| N[C@@H]1CCS[C@H]1[C]O | 64 ± 1 | [1,2] hydrogen shift |
| C=CC(N)C(=S)CO | 72 ± 1 |  |